Lowest calculated barriers found (electronic energies, gas phase; relative to separate molecules; products in contact; closed-shell steps only)

Start: N#C/C=C\c1ccncc1.NO
* N=C=CC(NO)c1ccncc1, reaction energy +7 ± 1 kcal/mol   barrier 49 ± 1 kcal/mol

* * *

Start: N#C/C=C/c1ccco1.NO
* N#CCC([NH2+][O-])c1ccco1, reaction energy +4 ± 1 kcal/mol   barrier 23 ± 1 kcal/mol

* * *

Start: N#C/C=C\CF.NO
* N#CCC(CF)NO, reaction energy -24 ± 1 kcal/mol   barrier 40 ± 1 kcal/mol
* N=C=CC(CF)NO, reaction energy +4 ± 1 kcal/mol   barrier 48 ± 1 kcal/mol
* N=C(/C=C\CF)NO, reaction energy -13 ± 1 kcal/mol   barrier 54 ± 1 kcal/mol

* * *

Start: CC(C)/C=C\C#N.NO
* CC(C)C(CC#N)NO, reaction energy -20 ± 1 kcal/mol   barrier 39 ± 1 kcal/mol
* CC(C)C(C=C=N)NO, reaction energy +7 ± 1 kcal/mol   barrier 51 ± 1 kcal/mol

* * *

Start: N#C/C=C\CN.NO
* N#CCC(CN)NO, reaction energy -22 ± 1 kcal/mol   barrier 38 ± 1 kcal/mol
* N=C=CC(CN)NO, reaction energy +5 ± 1 kcal/mol   barrier 41 ± 1 kcal/mol
* N#CCC(CN)ON, reaction energy -18 ± 1 kcal/mol   barrier 47 ± 1 kcal/mol
* N=C(/C=C\CN)ON, reaction energy -9 ± 1 kcal/mol   barrier 53 ± 1 kcal/mol
* N=C(/C=C\CN)NO, reaction energy -13 ± 1 kcal/mol   barrier 54 ± 1 kcal/mol
* N#CC(CCN)ON, reaction energy -14 ± 1 kcal/mol   barrier 61 ± 1 kcal/mol

* * *

Start: CC(=O)/C=C/C#N.NO
* C/C(O)=C/C(C#N)ON, reaction energy -5 ± 1 kcal/mol   barrier 25 ± 1 kcal/mol
* CC(=O)C(CC#N)NO, reaction energy -20 ± 1 kcal/mol   barrier 35 ± 1 kcal/mol
* CC(=O)/C=C/C(=N)NO, reaction energy -14 ± 1 kcal/mol   barrier 52 ± 1 kcal/mol
* CC(=O)CC(C#N)ON, reaction energy -15 ± 1 kcal/mol   barrier 55 ± 1 kcal/mol

* * *

Start: N#C/C=C/C1CO1.NO
* N#CC[C@@H](NO)[C@@H]1CO1, reaction energy -21 ± 1 kcal/mol   barrier 39 ± 1 kcal/mol
* N#CC[C@@H](ON)[C@@H]1CO1, reaction energy -17 ± 1 kcal/mol   barrier 47 ± 1 kcal/mol
* N#C[C@@H](C[C@@H]1CO1)NO, reaction energy -18 ± 1 kcal/mol   barrier 48 ± 1 kcal/mol
* N=C(/C=C/C1CO1)NO, reaction energy -13 ± 1 kcal/mol   barrier 51 ± 1 kcal/mol
* N=C=C[C@@H](ON)[C@@H]1CO1, reaction energy +10 ± 1 kcal/mol   barrier 56 ± 1 kcal/mol

* * *

Start: N#C/C=C/c1ccncc1.NO
* N#CCC(ON)c1ccncc1, reaction energy -15 ± 1 kcal/mol   barrier 49 ± 1 kcal/mol
* N=C=CC(NO)c1ccncc1, reaction energy +7 ± 1 kcal/mol   barrier 49 ± 1 kcal/mol
* N#C/C=C/C1=CC=[N+]=CC1.N[O-], reaction energy +45 ± 2 kcal/mol   barrier 50 ± 2 kcal/mol
* N=C(/C=C/c1ccncc1)NO, reaction energy -13 ± 1 kcal/mol   barrier 50 ± 1 kcal/mol
* N=C=CC(ON)c1ccncc1, reaction energy +12 ± 1 kcal/mol   barrier 59 ± 1 kcal/mol
* N#C/C=C/C1(NO)C=CN=CC1, reaction energy +14 ± 1 kcal/mol   barrier 65 ± 1 kcal/mol
* N#C/C=C/[C@@H]1C=CN=C[C@H]1ON, reaction energy +20 ± 1 kcal/mol   barrier 69 ± 1 kcal/mol

* * *

Start: N#C/C=C/C1CCC1.c1c[nH]cn1
* C(=CCC1CCC1)=Nc1ncc[nH]1, reaction energy +5 ± 1 kcal/mol   barrier 83 ± 1 kcal/mol

* * *

Start: N#C/C=C/C=O.c1c[nH]cn1
* N#CC(/C=C\O)c1cnc[nH]1, reaction energy -16 ± 1 kcal/mol   barrier 32 ± 1 kcal/mol
* O=C/C=C/C1=N[C@@H]2N=C[C@H]1N2, reaction energy +19 ± 1 kcal/mol   barrier 36 ± 1 kcal/mol
* O=C[C@@H]1C=C=N[C@@H]2NC=N[C@H]12, reaction energy +33 ± 1 kcal/mol   barrier 46 ± 1 kcal/mol
* O=C[C@@H]1C=C=N[C@H]2NC=N[C@@H]12, reaction energy +31 ± 1 kcal/mol   barrier 47 ± 1 kcal/mol
* N#CC[C@@H](C=O)[C@@H]1C=NC=N1, reaction energy -7 ± 1 kcal/mol   barrier 51 ± 1 kcal/mol
* N#CC/C=C\Oc1cnc[nH]1, reaction energy -4 ± 1 kcal/mol   barrier 54 ± 2 kcal/mol
* N#C/C(=C/C=O)C1N=CCN1, reaction energy +6 ± 1 kcal/mol   barrier 56 ± 1 kcal/mol

* * *

Start: N#C/C=C\N.c1c[nH]cn1
* N#CC[C@@H](N)[C@H]1C=NC=N1, reaction energy +3 ± 1 kcal/mol   barrier 37 ± 1 kcal/mol
* N#CCC(N)C1N=CC=N1, reaction energy -2 ± 1 kcal/mol   barrier 40 ± 1 kcal/mol
* N#CC[C@@H](N)[C@@H]1C=NC=N1, reaction energy +3 ± 1 kcal/mol   barrier 40 ± 1 kcal/mol
* N#CCC(N)n1ccnc1, reaction energy -12 ± 1 kcal/mol   barrier 40 ± 1 kcal/mol
* N#C[C@@H](C=N)[C@H]1CN=CN1, reaction energy +3 ± 1 kcal/mol   barrier 45 ± 1 kcal/mol
* N[C@@H]1C=C=N[C@@H]2NC=N[C@H]12, reaction energy +40 ± 1 kcal/mol   barrier 54 ± 1 kcal/mol
* NC=C=C=NC1CN=CN1, reaction energy +39 ± 1 kcal/mol   barrier 64 ± 1 kcal/mol

* * *

Start: CS(=O)(=O)/C=C/C#N.c1c[nH]cn1
* CS1(=O)=CC(C#N)C2NC=NC2O1, reaction energy +27 ± 1 kcal/mol   barrier 41 ± 1 kcal/mol